Calculated reactions (gas phase, no zero-point energy; products apart)

CC(/C(C)=C(/O)[NH:2]O)=[CH2:1] → CC(=C(C)[CH3:1])/C(O)=[N:2]/O ([1,5] hydrogen shift): broken N2–H3; formed C1–H3; Ea = 19.8 ± 0.6 kcal/mol; energy change -17.3 ± 0.6 kcal/mol

CC(/C(C)=C(/O)[NH:2][OH:3])=[CH2:1] → C/C(C(O)=[NH:2])=C(\C)[CH2:1][OH:3] ([1,5] shift of a group): broken N2–O3; formed C1–O3; Ea = 44.0 ± 2.2 kcal/mol; energy change -43.3 ± 0.6 kcal/mol


C=C(C([PH2:1])=[S:2])N(C)O → C=C(C(=[PH:1])[SH:2])N(C)O ([1,3] hydrogen shift): broken P1–H3; formed S2–H3; Ea = 35.0 ± 0.6 kcal/mol; energy change -0.6 ± 0.6 kcal/mol

CN(O)[C:2](C([PH2:3])=[S:4])=[CH2:1] → CN(O)[C:2]1([CH3:1])C(=[PH:3])[S:4]1 (rearrangement): broken P3–H5; formed C1–H5, C2–S4; Ea = 35.6 ± 0.6 kcal/mol; energy change -1.5 ± 0.6 kcal/mol

C[N:2](C(C(P)=S)=[CH2:1])[OH:3] → C/[N:2]=C(/C(P)=S)[CH2:1][OH:3] ([1,3] shift of a group): broken N2–O3; formed C1–O3; Ea = 48.9 ± 0.6 kcal/mol; energy change -34.2 ± 0.6 kcal/mol

C[N:4](C(=[CH2:1])[C:2](P)=[S:3])[OH:5] → C/[N:4]=C1\[CH2:1][S:3][C:2]1(P)[OH:5] (rearrangement): broken N4–O5; formed C1–S3, C2–O5; Ea = 52.2 ± 2.1 kcal/mol; energy change -37.0 ± 0.6 kcal/mol

C=C(C(P)=S)[N:1]([CH3:2])[OH:3] → C=C(C(P)=S)[N:1]=[CH2:2].[OH2:3] (loss of water): broken N1–O3, C2–H4; formed O3–H4; Ea = 56.2 ± 0.6 kcal/mol; energy change -22.4 ± 0.6 kcal/mol

C=[C:1](C(P)=[S:2])[N:3](C)[OH:4] → C=[C:1]=C(P)[SH:2].C[N:3]=[O:4] (fragmentation): broken C1–N3, O4–H5; formed S2–H5; Ea = 61.7 ± 0.6 kcal/mol; energy change +39.9 ± 0.6 kcal/mol


OC(/C(=C\[OH:2])CS)=[NH:1] → O/C(=C(/C=[O:2])CS)[NH2:1] ([1,5] hydrogen shift): broken O2–H3; formed N1–H3; Ea = 5.0 ± 0.6 kcal/mol; energy change 0.0 ± 0.6 kcal/mol

OC(/C(C[SH:3])=[CH:2]\O)=[NH:1] → O/C(=C1/C[S:3][CH:2]1O)[NH2:1] (rearrangement): broken S3–H4; formed N1–H4, C2–S3; Ea = 45.1 ± 2.1 kcal/mol; energy change +13.4 ± 0.6 kcal/mol

O/C=C(/CS)[C:2](=[NH:1])[OH:3] → O/C=C(/CS)[C:2]#[N:1].[OH2:3] (loss of water): broken N1–H4, C2–O3; formed O3–H4; Ea = 62.9 ± 0.6 kcal/mol; energy change +13.7 ± 0.6 kcal/mol

N=C(O)/[C:1](C[SH:3])=[CH:2]\O → N=C(O)[C:1]1([CH2:2]O)C[S:3]1 (rearrangement): broken S3–H4; formed C1–S3, C2–H4; Ea = 64.2 ± 2.1 kcal/mol; energy change +6.7 ± 0.6 kcal/mol

N=C(O)/C(=C\[OH:1])[CH2:2][SH:3] → N=C(O)C(C=[O:1])=[CH2:2].[SH2:3] (loss of hydrogen sulfide): broken O1–H4, C2–S3; formed S3–H4; Ea = 69.8 ± 0.6 kcal/mol; energy change +21.2 ± 0.6 kcal/mol